Calculated reaction energies (gas phase, no zero-point energy; reactants and products apart; closed-shell steps only; ±0.6 kcal/mol)

**BC(=C)C(C)F.C#CCC=O**
1. B[C@](C)(C=C=CC=O)[C@H](C)F; ΔE = -26 kcal/mol  (addition)

**CCC(Br)CC(=O)CF**
1. Br.CC/C=C\C(=O)CF; ΔE = 22 kcal/mol  (loss of hydrogen bromide)
2. CCC(Br)C/C(O)=C\F; ΔE = 12 kcal/mol  ([1,3] hydrogen shift)
3. CCC(Br)/C=C(/O)CF; ΔE = 10 kcal/mol  ([1,3] hydrogen shift)
4. O[C@]1(CF)CC[C@@H](Br)C1; ΔE = -7 kcal/mol
5. CC[C@]1(Br)C[C@@]1(O)CF; ΔE = 19 kcal/mol
6. CCC(Br)C=C=O.CF; ΔE = 28 kcal/mol  (loss of fluoromethane)
7. C/C=C/CBr.O=CCF; ΔE = 31 kcal/mol

**C[C@H]1C[C@@](C)(N)C=C1O**
1. CC1=CC(=O)C(C)C1.N; ΔE = -2 kcal/mol  (loss of ammonia)
2. C.CC1=C(O)C=C(N)C1; ΔE = 14 kcal/mol  (loss of methane)
3. C[C@H]1C[C@@]2(C)N[C@H]2[C@@H]1O; ΔE = 17 kcal/mol
4. CCCC(C)(N)C=C=O; ΔE = 13 kcal/mol
5. CC1=C([OH2+])[CH-]C(C)(N)C1; ΔE = 99 kcal/mol  ([1,3] hydrogen shift)

**C=C(F)CO[SiH3]**
1. C=C(C)F.O=[SiH2]; ΔE = 21 kcal/mol
2. FC1CO[SiH2]C1; ΔE = -25 kcal/mol
3. C=CCO[SiH2]F; ΔE = -54 kcal/mol
4. FC1=C[SiH2]OC1.[H][H]; ΔE = 8 kcal/mol  (loss of hydrogen)
5. C/C(F)=C/O[SiH3]; ΔE = -2 kcal/mol  ([1,3] hydrogen shift)
6. C#CCO[SiH3].F; ΔE = 30 kcal/mol  (loss of hydrogen fluoride)
7. C=C=CO[SiH3].F; ΔE = 25 kcal/mol  (loss of hydrogen fluoride)

**C/C=C\CC(N)(O)CO**
1. C/C=C\CC(=O)CO.N; ΔE = 10 kcal/mol  (loss of ammonia)
2. C/C=C\CC(=N)CO.O; ΔE = 12 kcal/mol  (loss of water)

**O=C=C(Br)C(O)(Cl)/C=C/CO**
1. Cl.O=C=C(Br)C(=O)/C=C/CO; ΔE = 0 kcal/mol  (loss of hydrogen chloride)
2. O=C(Cl)/C=C/CO.OC#CBr; ΔE = 38 kcal/mol
3. O=C(Cl)/C=C/CO.O=C=CBr; ΔE = 6 kcal/mol
4. OC/C=C/C1(Cl)OC(O)=C1Br; ΔE = 14 kcal/mol

**CCOP(F)CCNN**
1. CCOP(F)CC=N.N; ΔE = -13 kcal/mol  (loss of ammonia)
2. CC=O.NNCCPF; ΔE = 35 kcal/mol  (loss of acetaldehyde)
3. C=NN.CCOP(C)F; ΔE = 11 kcal/mol

**CNOC(C)(C)CN**
1. C=N.CC(C)(O)CN; ΔE = -20 kcal/mol
2. CC(=O)C(C)N.CN; ΔE = -29 kcal/mol  (loss of methylamine)
3. CC(C)=CN.CNO; ΔE = 16 kcal/mol